Computed activation energies (electronic energies, gas phase; relative to separate molecules; machine-learned potential, ±0.5 kcal/mol)

C[C@H:1]([F:2])[S:3][Si@@H:4](C)S → C[CH:1]=[S:3].C[SiH:4](S)[F:2] (fragmentation): broken C1–F2, S3–Si4; formed F2–Si4; barrier 35 kcal/mol

C[C@H](F)[S:1][Si@@H](C)[SH:2] → CC(F)[SH+:1][SiH](C)[S-:2] ([1,3] hydrogen shift): broken S2–H3; formed S1–H3; barrier 36 kcal/mol

C[C@H](F)S[Si@@H:1]([CH3:2])[SH:3] → CC(F)S[SiH:1]=[S:3].[CH4:2] (loss of methane): broken Si1–C2, S3–H4; formed C2–H4; barrier 53 kcal/mol

C[Si@@H](S)S[C@H:2]([CH3:1])[F:3] → C[SiH](S)S[CH:2]=[CH2:1].[FH:3] (loss of hydrogen fluoride): broken C1–H4, C2–F3; formed F3–H4; barrier 61 kcal/mol

C[Si@@H](S)[S:3][C@@H:2](F)[CH3:1] → C[SiH](S)[SH:3].F[CH:2]=[CH2:1] (fragmentation): broken C1–H4, C2–S3; formed S3–H4; barrier 71 kcal/mol

C[C@H](F)[S:1][Si@H:2](S)[CH3:3] → CC(F)[SH:1].S[SiH:2]=[CH2:3] (fragmentation): broken S1–Si2, C3–H4; formed S1–H4; barrier 80 kcal/mol

---

COC1C[C:2]1=[S:3].F[C@@H]1[C@@H]2O[C:1]N12 → CO[C@@H]1C[C@:2]12[C@@:1]1(O[C@H]3[C@@H](F)N31)[S:3]2 ([2+1] cycloaddition): formed C1–C2, C1–S3; barrier -1 kcal/mol

COC1C[C:6]1=[S:7].F[C@H:1]1[N:3]2[C:2][O:5][C@@H:4]12 → CO[C@@H]1C[C@@H:6]1[S:7][N:3]1[C:1](F)=[CH:4]1.[C-:2]#[O+:5] (exchange): broken C1–H8, C2–N3, C4–O5; formed N3–S7, H8–C6; barrier 44 kcal/mol

---

C=C=C(C)[C:1](N)([NH2:2])[F:3] → C=C=C(C)[C:1](N)=[NH:2].[FH:3] (loss of hydrogen fluoride): broken C1–F3, N2–H4; formed F3–H4; barrier 28 kcal/mol

C[C:2](=C=[CH2:1])[C:3](N)(F)[NH2:4] → C[C:2]#C[CH3:1].N[C:3](F)=[NH:4] (fragmentation): broken C2–C3, N4–H5; formed C1–H5; barrier 56 kcal/mol

C=C=C(C)[C:1](F)([NH2:2])[NH2:3] → C=C=C(C)[C:1](F)=[NH:3].[NH3:2] (loss of ammonia): broken C1–N2, N3–H4; formed N2–H4; barrier 57 kcal/mol